Loss of ketene: 8 computed examples (gas phase, electronic energies; closed-shell steps only; from a machine-learned potential, ±0.6 kcal/mol)

barrier in kcal/mol
CC/N=C(/C=N)C(C)=O>>C=C=O.CCN=C=CN  59
C=C(O)C(=O)C(C)(O)CCl>>C=C=O.CC(O)(C=O)CCl  95
CC(=O)O[C@H]1[C@H](C)[C@@H]1Cl>>C=C=O.C[C@H]1[C@H](O)[C@H]1Cl  76
C=C(O)C(C)(N=O)[SiH2]C>>C=C=O.C[SiH2]/C(C)=N\O  30
C=C(O)C(C)(N=O)[SiH2]C>>C=C=O.C[SiH2]/C(C)=N/O  36
CC(=O)OC#CC1(F)CC1>>C=C=O.O=C=CC1(F)CC1  42
C=CON1C/C1=C\C>>C=C=O.CCC1=NC1  30
C#COC(=O)NC>>C=C=O.CN=C=O  30